Loss of formaldehyde, calculated barrier (electronic energies, gas phase; closed-shell steps only; machine-learned potential, ±0.6 kcal/mol)

barrier in kcal/mol
- COC(C)C1=NC(=[SH+])[BH2-]C1 → B/C(S)=N\C(C)=C/C.C=O: 61
- O=COC1=C(CO)C1 → C=O.O=C1C=C1CO: 73
- CC/C(CCO)=C(/O)Cl → C=C(CC)C(O)Cl.C=O: 52
- COC(C)(F)C(F)=C=C(C)N → C/C(N)=C/C(F)=C(\C)F.C=O: 46
- CCC(=O)C(C)(O)OC → C=O.CC/C(O)=C(\C)O: 59
- C=CCSC(C)OCO → C=CCSC(C)O.C=O: 50
- NCOCNN → C=O.NCNN: 60
- O=COC1=C(CO)C1 → C=O.O=C1C/C1=C/O: 65
- C=C(OC[C@H](C)N)[C@H](C)OC → C/C=C(\C)OCC(C)N.C=O: 58
- C/C=C(\CO)C(C)(F)CO → C/C=C/C(C)(F)CO.C=O: 90
- COCOC(ON)N(C)C → C=O.COC(ON)N(C)C: 80
- C=C(F)C(NC)(OC)SNC → C=O.CNS/C(NC)=C(/C)F: 53
- C#C[C@H](OC)[C@H](O)NC → C=C=CC(O)NC.C=O: 55